Isomers by computed energy, kJ/mol (electronic energies, gas phase; best shapes found; ±2 kJ/mol)

C=C(Br)CC=C=O  0
C=CCC(Br)=C=O  29
O=C(Br)[C@@]12C[C@@H]1C2  38
O=C1[C@@H]2C[C@@]1(Br)C2  69

---

CC1NCCNC1=O  0
CC1NCCN=C1O  44
CCNCCN=C=O  54
C[C@H]1N2CCN[C@]12O  152